Calculated relative energies of isomers, kcal/mol (electronic energies, gas phase; best shapes found; ±0.6 kcal/mol)

ClCC1C=COCC1 < ClCCC1C=COC1 < C=CC(CCl)CC=O < C=COC/C=C/CCl < C/C=[O+]\[CH-]/C=C/CCl
0.0, 5.0, 6.9, 23.6, 58.8

---

C#COC(=O)CC(=C)C=C < C#COC(=O)CC1=CCC1 < C#CO[C@@H]1C=C2CC[C@@H]2O1 < C#CO[C@@H]1CC2=CC[C@H]2O1
0.0, 9.3, 29.5, 34.2

---

P[SiH2]/C=C1\C=CCC1 < P[SiH]=C=C1CCCC1 < C=C[C@@H]1C(=C)[C@H]1[SiH2]P < P[SiH2]C1=C2CCCC21
0.0, 29.3, 37.2, 45.0

---

CP(C)C1C=C(CF)OCC1 < CP(C)C(/C=C/CF)CC=O < CP(C)C(/C=C\CF)CC=O < C=COC(/C=C/P(C)C)CF
0.0, 7.2, 8.5, 23.9

---

CN/C(=C/O)C(C)(O)C(C)=O < CN/C(=C/O)C(C)(O)CC=O < CN[C@@]1(C=O)O[C@@H](C)[C@]1(C)O
0.0, 6.9, 9.8

---

OB(O)C[C@@H]1C=CO[C@H]1CF < O=CCC(/C=C\CF)B(O)O < O=CCC(/C=C/CF)B(O)O < C=COC(/C=C/B(O)O)CF < C=CO[C@@H](CF)C[C@H]1OB1O
0.0, 2.7, 3.3, 21.1, 50.1